Computed barriers and reaction energies (gas phase, no zero-point energy; products apart; machine-learned potential, ±0.03 eV)

C=C1COC(=S)[N:1]=C1[OH:2]>>C=C1COC(=S)[NH:1]C1=[O:2]
broken O2–H3; formed N1–H3
barrier 1.40 eV, ΔE -0.71 eV

OC1=NC(=[S:4])[O:3][CH2:2]C1=[CH2:1]>>OC1=NC(=[O:3])[S:4][CH2:1]C1=[CH2:2]
broken C2–O3; formed C1–S4
barrier 1.93 eV, ΔE -0.74 eV

C=[C:1]1C(O)=N[C:4](=S)[O:3][CH2:2]1>>C=[C:1]=C(O)N=[C:4]=S.[CH2:2]=[O:3]
broken C1–C2, O3–C4
barrier 2.83 eV, ΔE 2.30 eV